Calculated relative energies of isomers, kcal/mol (gas phase, no zero-point energy; best shapes found; from a machine-learned potential)

C/C=C(/N)N(N)C(C)=O  0.0
C[C@H]1O[C@@H](C)C(=N)N1N  0.7 ± 0.6
C=CC(=N)N(N)C(C)O  14.2 ± 0.6
CC1=C(N)N(N)C(C)O1  14.5 ± 0.6
C=COC(C)/C(N)=N/N  14.6 ± 0.6
C=CN(N)C(=N)C(C)O  16.6 ± 0.6

CCC(=O)CCOCS  0.0
COC1CCOCSC1  10.2 ± 0.6
C=C(CCOCS)OC  20.1 ± 0.6

CSCC#N  0.0
[C-]#[N+]CSC  22.8 ± 0.3
[C]1CSCN1  34.5 ± 0.4
CSC1C=N1  42.0 ± 0.3
C=N[C]SC  42.8 ± 0.4

C/C=C/C(=N)NC(F)(Cl)Br  0.0
C/C=C/C(N)(Cl)/N=C(\F)Br  3.3 ± 0.7
C=C[C@H]1N([C@H](F)Br)[C@@]1(N)Cl  20.4 ± 0.7

CC(=O)CC(C)Cl  0.0
CC(=O)CCCCl  0.8 ± 0.5
C/C(O)=C\C(C)Cl  10.8 ± 0.5

CCC1(N)CCSC1  0.0
CCSCC(=N)CC  11.8 ± 0.6
CCC(=N)CCSC  12.9 ± 0.6
CC/C(N)=C\CSC  15.8 ± 0.6
[CH2-][SH+]CCC(=N)CC  68.2 ± 0.6

CN(B(C=O)CO)C(N)(O)S  0.0
N[C@](O)(S)N1C[C@H](O)B1CO  3.1 ± 0.8
[NH3+][C@](O)([S-])N1C[C@H](O)B1CO  13.3 ± 0.8
NC(O)(S)[N+]1=CC(O)[BH-]1CO  19.6 ± 0.8

CC1=NCCO1  0.0
COCCC#N  12.6 ± 0.4
[C-]#[N+]CCOC  35.8 ± 0.4
COC1C=NC1  45.0 ± 0.4
COCC1C=N1  58.0 ± 0.4

CC(=O)C(Cl)COC(F)(F)F  0.0
OC/C=C(\Cl)COC(F)(F)F  16.5 ± 0.8
FC(F)(F)OC[C@H](Cl)[C@H]1CO1  26.3 ± 0.8

C=CCCC#N  0.0
N#CC1CCC1  3.1 ± 0.4
N#CCC1CC1  5.6 ± 0.4
[C-]#[N+]CC1CC1  28.4 ± 0.4
C1=NC1C1CC1  49.6 ± 0.4